Loss of hydrogen fluoride, calculated barrier and reaction energy (gas phase, no zero-point energy; products apart; closed-shell steps only; ±3 kJ/mol)

barrier, reaction energy in kJ/mol
CCNC(N)(F)F → CCNC(=N)F.F: 151, +49
CCNC(N)(F)F → CC/N=C(\N)F.F: 166, +64
NCC(O)(F)CO → F.N/C=C(\O)CO: 230, +84
C[C@@]1(F)CCC[C@H]1C(=O)CN → CC1=CCCC1C(=O)CN.F: 235, +61
C[C@@]1(F)CCC[C@H]1C(=O)CN → C=C1CCCC1C(=O)CN.F: 238, +74
C[C@@H](Cl)[C@](F)(C=S)CN → CC(Cl)/C(C=S)=C\N.F: 249, -19
C#CC(F)(CC)CO → C#C/C(=C/O)CC.F: 257, +32
CC(F)C(C)(C)S → C=CC(C)(C)S.F: 263, +70
CC/N=C(\CP)CCF → C=C/C(CP)=N/CC.F: 264, +50
CC[C@@H](C)[C@@H](F)[C@H](C)CCN → CC/C(C)=C/C(C)CCN.F: 265, +56
C[C@@H](O)[C@](C)(F)CCNN → C/C(O)=C(/C)CCNN.F: 265, +64
O=C(O)CCCF → C=CCC(=O)O.F: 267, +62
NCC(O)(F)CO → F.N/C=C(/O)CO: 267, +106
CC(C(=O)O)C(F)F → C/C(=C\F)C(=O)O.F: 272, +72
CC(=O)NC(CCF)C(=O)O → C=CC(NC(C)=O)C(=O)O.F: 277, +71
C=N[C@@H](NC)[C@@H](F)C#N → C=N/C(=C/C#N)NC.F: 287, -18
COCC(CC(F)F)C(=O)O → COCC(/C=C\F)C(=O)O.F: 290, +91
CCC/C(CC)=C(\C)F → C=C=C(CC)CCC.F: 292, +113
O=C(O)C(CC(F)F)C(F)(F)F → F.O=C(O)C(/C=C/F)C(F)(F)F: 293, +98
C=CCC(CC(F)F)C(=O)O → C=CCC(/C=C/F)C(=O)O.F: 298, +93
CSC(CC(F)F)C(=O)O → CSC(/C=C/F)C(=O)O.F: 304, +100
O=C(O)C(CCO)C(F)(F)F → F.O=C(O)C(CCO)=C(F)F: 316, +115
O=C(O)C([SiH3])CC(F)(F)F → F.O=C(O)C([SiH3])C=C(F)F: 331, +130
NC1C(F)(F)C1(Cl)Cl → F.NC1=C(F)C1(Cl)Cl: 346, +112